Lowest calculated barriers found (gas phase, electronic energies; products apart; from a machine-learned potential, ±3 kJ/mol)

reaction, barrier, reaction energy (kJ/mol)
C=CN(NCCl)S/C(N)=C/C >> CC(C/C=N/NCCl)C(N)=S  86  -143
C=CN(NCCl)S/C(N)=C/C >> C=CN(N=C)S/C(N)=C/C.Cl  119  +54
C=CN(NCCl)S/C(N)=C/C >> C/C=N/S/C(N)=C/C.N=CCl  168  -58
C=CN(NCCl)S/C(N)=C/C >> C/C=N\S/C(N)=C/C.N=CCl  183  -61
C=CN(NCCl)S/C(N)=C/C >> C/C=C(\N)S/[N+](=C/C)[N-]CCl  212  +45